Easiest reactions found, calculated (electronic energies, gas phase; reactants and products apart; closed-shell steps only; machine-learned potential)

reaction, barrier, reaction energy (kcal/mol)
C=C1SC12CO2.OBC(F)S -> C=C1S[C@@H]1COB(O)[C@@H](F)S | 17.4 ± 0.8 | -81.1 ± 0.8
N=COC/C(S)=N\C#CCP -> N=COCC(=S)NC#CCP | 29.3 ± 0.8 | -8.2 ± 0.8
N=COC/C(S)=N\C#CCP -> N=COCC(S)N=C=C1CP1 | 53.8 ± 0.8 | -0.7 ± 0.8
N=COC/C(S)=N\C#CCP -> N=CS/C(CO)=N/C#CCP | 56.7 ± 0.8 | 4.0 ± 0.8
N=COC/C(S)=N\C#CCP -> N=C1OCC(S)N=C=C1CP | 69.1 ± 0.8 | -7.2 ± 0.8
N=COC/C(S)=N\C#CCP -> COC=N.PCC#CN=C=S | 82.6 ± 0.8 | 6.5 ± 0.8
C=N[C@@H](S)[C@](C)(P)PC -> C=[NH+][C@@H]([S-])[C@](C)(P)PC | 33.2 ± 0.6 | 18.5 ± 0.6
C=N[C@@H](S)[C@](C)(P)PC -> C/N=C\S.C/P=C(/C)P | 46.1 ± 0.6 | 14.8 ± 0.6
C=N[C@@H](S)[C@](C)(P)PC -> C/N=C/S.CPC(C)=P | 49.5 ± 0.6 | 15.1 ± 0.6
C=N[C@@H](S)[C@](C)(P)PC -> C/N=C\S.C=C(P)PC | 55.4 ± 0.7 | 18.1 ± 0.6
C=N[C@@H](S)[C@](C)(P)PC -> CP1CN[C@@H](S)[C@]1(C)P | 76.2 ± 0.6 | -18.2 ± 0.6
C=N[C@@H](S)[C@](C)(P)PC -> C=NC=S.CPC(C)P | 78.2 ± 0.6 | 18.0 ± 0.6
C[C@@H]1C(=O)[C@](N)(O)N[C@H]1N -> C[C@@H]1C(=O)C(N)=N[C@H]1N.O | 39.7 ± 0.7 | 0.4 ± 0.7
CCCN(C=C(C)C)CC -> C=CC.CC/N=C/C(C)C | 53.4 ± 0.7 | 13.4 ± 0.7
CCCN(C=C(C)C)CC -> C=C.CCC/N=C/C(C)C | 59.5 ± 0.7 | 15.7 ± 0.7
CCCN(C=C(C)C)CC -> C=CC.CCNC=C(C)C | 73.7 ± 0.7 | 17.4 ± 0.7
CN(F)C#CC1(F)CCCO1 -> CN=C=C(F)C1(F)CCCO1 | 41.1 ± 2.2 | -53.2 ± 0.8
CN(F)C#CC1(F)CCCO1 -> C=NC#CC1(F)CCCO1.F | 43.8 ± 0.8 | -36.3 ± 0.8
CN(F)C#CC1(F)CCCO1 -> CN(F)C=C=C(F)CCC=O | 51.1 ± 0.8 | -1.7 ± 0.8
CN(F)C#CC1(F)CCCO1 -> C=CCC(O)(F)C#CN(C)F | 84.4 ± 0.8 | 10.2 ± 0.8
C#C/C(C)=N/C(=O)COC -> C#CC(=C)/N=C(\O)COC | 33.4 ± 0.7 | 7.8 ± 0.7
C#C/C(C)=N/C(=O)COC -> C#CC(C)/N=C1/COCO1 | 73.7 ± 2.1 | -3.0 ± 0.7
CC=C=C=C(CO)C(=O)Cl -> C/C=C\C#CC(=O)Cl.C=O | 46.6 ± 0.7 | 17.1 ± 0.7
CC=C=C=C(CO)C(=O)Cl -> C=O.CC=C=C=C=C(O)Cl | 58.1 ± 0.7 | 52.8 ± 0.7
CC=C=C=C(CO)C(=O)Cl -> CCC1=C=C(C(=O)Cl)CO1 | 88.2 ± 0.7 | 16.5 ± 0.7
CC=C=C=C(CO)C(=O)Cl -> C=O.CC=C=C=CC(=O)Cl | 89.4 ± 0.7 | 21.2 ± 0.7
C[SiH2]C(=S)Cl.NSCC1=CC1 -> C[SiH2][C@@](S)(Cl)[C@@H]1C/C1=C/SN | 19.1 ± 0.8 | -35.0 ± 0.8
C/C=C(\OC)OCO -> C=O.CCC(=O)OC | 22.5 ± 0.3 | -13.8 ± 0.3
C/C=C(\OC)OCO -> C/C=C(/O)OC.C=O | 48.7 ± 0.4 | 15.2 ± 0.3
C/C=C(\OC)OCO -> CC(C)C(=O)OCO | 53.5 ± 2.0 | -41.6 ± 0.3
C/C=C(\OC)OCO -> CC=C=O.COCO | 59.5 ± 0.4 | 11.1 ± 0.3
C=C=C(C)/C=C(/C)N(C)C -> C=C(C)/C(C)=C\C(C)=N\C | 56.2 ± 0.7 | -24.7 ± 0.7
C=C=C(C)/C=C(/C)N(C)C -> C=C(C)/C(C)=C\C(C)=N/C | 65.3 ± 0.7 | -26.1 ± 0.7
C=C=C(C)/C=C(/C)N(C)C -> C=[C-]/C(C)=C\C(=C)[NH+](C)C | 67.0 ± 0.7 | 48.8 ± 0.7
N#CC1=NNS1.N=CC(=O)O -> N=CC(=O)OC(=N)C1=NNS1 | 22.4 ± 0.8 | -5.8 ± 0.8